Computed reactant, transition state and product (gas phase, no zero-point energy; machine-learned potential, ±0.5 kcal/mol)

NC1OCN1N → C=O.N/C=N/N (retro-[2+2] cycloaddition)

13
reactant, positions in Å
N 0.22 -0.65 -1.93
C -0.26 -0.50 -0.62
O 0.13 -1.49 0.37
C 0.39 -0.43 1.27
N 0.41 0.53 0.17
N -0.30 1.74 0.29
H 1.21 -0.83 -1.94
H -0.28 -1.36 -2.45
H -1.35 -0.39 -0.64
H 1.33 -0.55 1.82
H -0.44 -0.26 1.97
H -0.98 1.69 1.04
H 0.36 2.48 0.51

13
transition state, 32 kcal/mol above the reactant
N 0.59 -0.49 -1.88
C -0.29 -0.09 -0.98
O 0.19 -1.72 0.32
C 0.31 -0.65 1.11
N 0.07 0.53 0.19
N -0.91 1.48 0.56
H 1.48 -0.80 -1.51
H 0.24 -1.01 -2.67
H -1.30 0.06 -1.34
H -0.47 -0.52 1.89
H 1.29 -0.55 1.62
H -0.43 2.32 0.84
H -1.41 1.13 1.37

13
product, -4 kcal/mol relative to the reactant
N 0.31 -0.60 -1.76
C -0.43 0.40 -1.19
O 0.89 -2.28 0.70
C 0.92 -1.34 1.47
N -0.36 0.68 0.06
N -1.19 1.83 0.35
H 0.71 -1.29 -1.15
H -0.01 -0.94 -2.64
H -1.05 0.98 -1.86
H 0.18 -1.25 2.28
H 1.69 -0.56 1.41
H -0.56 2.54 0.70
H -1.75 1.56 1.15

Changing bonds at start, saddle and product (Å; atoms numbered as listed): C2–O3 1.46, 2.14, 3.53; C4–N5 1.47, 1.52, 2.78